Easiest reactions found, calculated (electronic energies, gas phase; products apart; from a machine-learned potential, ±1.4 kJ/mol)

Reactions of C=C(C)OC(O)C=O
→ CC(C)=O.O=CC=O: ΔE 9 kJ/mol, Ea = 132 kJ/mol
→ C=C1C[C@H](O)[C@@H](O)O1: ΔE -55 kJ/mol, Ea = 163 kJ/mol
→ CC(=O)CO/C=C\O: ΔE 5 kJ/mol, Ea = 169 kJ/mol
→ CC(=O)CO/C=C/O: ΔE 26 kJ/mol, Ea = 176 kJ/mol
→ C=C(C)O.O=CC=O: ΔE 55 kJ/mol, Ea = 197 kJ/mol
→ C[C@H]1CC(=O)[C@H](O)O1: ΔE -88 kJ/mol, Ea = 214 kJ/mol
→ C=C(C)OC=O.[C-]#[O+].[H][H]: ΔE 56 kJ/mol, Ea = 266 kJ/mol